Computed barriers for different R in [R]C=CC=C with ozone ([3+2] cycloaddition) (gas phase, no zero-point energy; relative to separate molecules; lowest routes found; from a machine-learned potential)

R = isopropenyl: C=C/C=C/C(=C)C.O=[O+][O-] → C=C[C@H]1OOO[C@@H]1C(=C)C

R,barrier / kJ/mol,reaction energy / kJ/mol
4-chlorophenyl,8 ± 4,-208 ± 4
isopropenyl,16 ± 2,-205 ± 2
H,16 ± 1,-218 ± 2
trifluoromethoxy,17 ± 4,-237 ± 4
vinyl,19 ± 2,-202 ± 2